Ring closure (ring of 4): 6 computed examples (electronic energies, gas phase; closed-shell steps only; machine-learned potential, ±0.6 kcal/mol)

barrier, reaction energy in kcal/mol
- C/C(=C/N=C(/C)N)SS → C[C@@]1(SS)C=N[C@@]1(C)N: 50.8, 16.5
- C#CC#CC(N)(F)F → C#CC1=[C-]C(F)(F)[NH2+]1: 59.3, 56.3
- C=CC(=C=N)C(C)Br → CC(Br)C1=CCC1=N: 37.2, -2.1
- CO/C(C)=C(/Cl)C=N → COC1(C)NC=C1Cl: 62.6, 18.2
- C=CC(=C=N)C(C)F → CC(F)C1=CCC1=N: 37.7, -1.8
- C=C=C1C(Cl)=C(Br)CCC1C → C=C1C2=C(Cl)[C@@]1(Br)CC[C@@H]2C: 61.9, 34.7